Isomers, calculated energies in kJ/mol (electronic energies, gas phase; best shapes found; ±2 kJ/mol)

isomer,energy
C=C(C)/C=[B-](/P)C#[O+],0
CC12C=C1B(P)OC2,47
C[C@]12CO[C@H]1[C@@H]2B=P,194
C[C@@]12C=BP[C@@H]1OC2,200
C[C@]12CO[C@]13B(P)[C@H]23,211
CC1(CO)C2=C1B2P,213

isomer,energy
CO/N=C(\C)C(Br)C(=O)O,0
CO/N=C(/C)C(Br)C(=O)O,7
C=C(CBr)N(OC)C(=O)O,43
C=C1C(Br)C(O)(O)N1OC,149

isomer,energy
CC(=C=O)[Si](C)(N)F,0
C[Si]1(C)NC(=O)C1F,194
C[Si@]1(N)CC(=O)[C@@H]1F,251
C[Si](C)(N)C(F)=C=O,271
CC(=O)/C(F)=[Si](\C)N,322
C[Si](C)(N)OC#CF,327

isomer,energy
O=C1CCOC(F)N1,0
C[C@H]1O[C@@H](F)N=C1O,37
CCO/C=N/C(=O)F,45
CCOC(F)N=C=O,57

isomer,energy
CCC(Cl)C(=O)Cl,0
O[C@]1(Cl)CC[C@@H]1Cl,61
OC(Cl)(Cl)C1CC1,92

isomer,energy
CCC1=C(C)C(C)C1=C=N,0
C/C=C(\C)C(=C=C=N)CC,19
CCC1=C(C)[C@H](C)[C@]12C=N2,67
CCC1=C(C)C(C)=C1C=N,75